[1,5] shift of a group: 12 computed examples (electronic energies, gas phase; closed-shell steps only; ±0.6 kcal/mol)

reaction energy in kcal/mol
CC1=CC=C(F)C1O>>CC1=CC(O)(F)C=C1  -7.8
CC#C/C(=C/C=C=O)C(O)Cl>>CC#CC(/C=C\C(=O)O)=C/Cl  -15.1
C=C1C(Br)=CCC1(C)OC>>C=C/C(Br)=C1/CC1(C)OC  34.8
CC1=CC(C)(S)N=C1C>>Cc1cc(C)n(S)c1C  1.9
CC1=CC=C(F)C1O>>CC1(O)C=CC(F)=C1  -2.2
C=C/C=C/[S+](C)O[B-](F)(F)F>>C=CC(F)[CH-][S+](C)OB(F)F  40.0
C=NC(=C=NC)/C=C/C>>C=N/C(C#N)=C/C(C)C  -34.3
Cn1ccnc1OCF>>CC1C=NC(OCF)=N1  6.6
S=C=C=C=NC1CNO1>>S=C1C#C/N=C\CNO1  6.3
N#CC1=CSC=CS1>>S=CC1=C=NC=CS1  43.1
C#C/C=C(\C[SiH3])C(C)=S>>C=C(C=C=C[SiH3])C(C)=S  1.9
CC1=CC(C)(S)N=C1C>>CC1=C(C)C(C)C(S)=N1  -0.2